Calculated relative energies of isomers, kcal/mol (electronic energies, gas phase; best shapes found; machine-learned potential, ±0.6 kcal/mol)

N=C1C/C(=N\O)C(=O)N1 < N#CC/C(=N\O)C(N)=O < N=C1C/C(=N\O)C(=N)O1 < N#CC/C(N=O)=C(/N)O < N#C[CH-]/C(=N\[OH2+])C(N)=O
0.0, 2.9, 17.4, 25.8, 53.2